Calculated reactions, lowest barriers found (electronic energies, gas phase; reactants and products apart; closed-shell steps only)

**CS(=O)(=O)/C=C/B(O)O**
- C=S(=O)(O)/C=C/B(O)O: Ea = 274 ± 3 kJ/mol, reaction energy 201 ± 3 kJ/mol
- CS(=O)(O)=C=CB(O)O: Ea = 289 ± 3 kJ/mol, reaction energy 233 ± 3 kJ/mol


**C#[N+][O-].COS(C)(=O)=O**
- COS1(C)(=O)OC=NO1: Ea = 145 ± 3 kJ/mol, reaction energy 20 ± 3 kJ/mol
- C#N.CS(=O)(=O)OCO: Ea = 284 ± 3 kJ/mol, reaction energy -232 ± 3 kJ/mol
- C=[N+]([O-])OS(=C)(=O)OC: Ea = 289 ± 3 kJ/mol, reaction energy 271 ± 3 kJ/mol
- C#N.COS(=O)(=O)CO: Ea = 296 ± 3 kJ/mol, reaction energy -185 ± 3 kJ/mol


**CC(=O)NCOS(C)(=O)=O**
- C=S(=O)(O)OCNC(C)=O: Ea = 295 ± 3 kJ/mol, reaction energy 190 ± 3 kJ/mol
- C=O.CC(=O)NS(C)(=O)=O: Ea = 310 ± 3 kJ/mol, reaction energy 113 ± 3 kJ/mol
- C.CS(=O)(=O)OCN=C=O: Ea = 372 ± 3 kJ/mol, reaction energy 90 ± 3 kJ/mol
- CC=O.CS(=O)(=O)OC=N: Ea = 384 ± 3 kJ/mol, reaction energy 154 ± 3 kJ/mol


**CC[Si@]1(C)O[C@H]1S**
- CC[Si](C)(O)C=S: Ea = 151 ± 2 kJ/mol, reaction energy -118 ± 2 kJ/mol
- CC[Si](C)(S)C=O: Ea = 162 ± 2 kJ/mol, reaction energy -57 ± 2 kJ/mol
- C=[Si](CC)C(O)S: Ea = 282 ± 2 kJ/mol, reaction energy 167 ± 2 kJ/mol
- C/C=[Si](/C)C(O)S: Ea = 291 ± 2 kJ/mol, reaction energy 164 ± 2 kJ/mol


**CC(/C=N\O)CS**
- C/C=C/NO.C=S: Ea = 210 ± 2 kJ/mol, reaction energy 168 ± 2 kJ/mol
- CC1C=NSC1.O: Ea = 229 ± 9 kJ/mol, reaction energy -106 ± 2 kJ/mol
- C=C(C)/C=N\O.S: Ea = 303 ± 2 kJ/mol, reaction energy 79 ± 2 kJ/mol
- C/C=C/N=O.CS: Ea = 307 ± 2 kJ/mol, reaction energy 146 ± 2 kJ/mol
- C.O=N/C=C/CS: Ea = 322 ± 2 kJ/mol, reaction energy 139 ± 2 kJ/mol
- C.O=N/C=C\CS: Ea = 334 ± 2 kJ/mol, reaction energy 142 ± 2 kJ/mol
- CC(CS)CN=O: Ea = 342 ± 2 kJ/mol, reaction energy 64 ± 2 kJ/mol


**CC(C)C(Cl)C(F)=S**
- C=CC.F/C(S)=C\Cl: Ea = 217 ± 2 kJ/mol, reaction energy 148 ± 2 kJ/mol
- CC(C)=CC(F)=S.Cl: Ea = 247 ± 2 kJ/mol, reaction energy 44 ± 2 kJ/mol
- CC(C)C(Cl)=C=S.F: Ea = 267 ± 2 kJ/mol, reaction energy 88 ± 2 kJ/mol
- CC(C)/C(Cl)=C(/F)S: Ea = 267 ± 2 kJ/mol, reaction energy 31 ± 2 kJ/mol
- C[C@@H](C(F)=S)[C@H](C)Cl: Ea = 310 ± 2 kJ/mol, reaction energy -17 ± 2 kJ/mol
- C[C@H]1C[C@](F)(S)[C@H]1Cl: Ea = 322 ± 2 kJ/mol, reaction energy 31 ± 2 kJ/mol
- CC(C)C(F)(Cl)C=S: Ea = 436 ± 2 kJ/mol, reaction energy 22 ± 2 kJ/mol


**OCCc1ccnc(O)c1**
- O=c1cc(CCO)cc[nH]1: Ea = 157 ± 3 kJ/mol, reaction energy -3 ± 3 kJ/mol
- C=C1C=CN=C(O)C1.C=O: Ea = 256 ± 3 kJ/mol, reaction energy 185 ± 3 kJ/mol
- C=Cc1ccnc(O)c1.O: Ea = 277 ± 3 kJ/mol, reaction energy 41 ± 3 kJ/mol
- O=C1CC(CCO)=CC=N1: Ea = 309 ± 3 kJ/mol, reaction energy 96 ± 3 kJ/mol
- C=O.Cc1ccnc(O)c1: Ea = 384 ± 3 kJ/mol, reaction energy 74 ± 3 kJ/mol
- O=C1C=C(CCO)CC=N1: Ea = 434 ± 3 kJ/mol, reaction energy 95 ± 3 kJ/mol
- O[C@H]1C=C2CCO[C@@H]2C=N1: Ea = 451 ± 3 kJ/mol, reaction energy 157 ± 3 kJ/mol


**CC(=S)[SiH2]C(=N)F**
- CC(=S)[SiH2]F.[C-]#[NH+]: Ea = 91 ± 2 kJ/mol, reaction energy -61 ± 2 kJ/mol
- C=C(S)[SiH2]C(=N)F: Ea = 156 ± 2 kJ/mol, reaction energy -1 ± 2 kJ/mol
- C/C(S)=[SiH]\C(=N)F: Ea = 205 ± 2 kJ/mol, reaction energy 85 ± 2 kJ/mol
- CC(=S)/[SiH]=C(\N)F: Ea = 243 ± 2 kJ/mol, reaction energy 77 ± 2 kJ/mol
- CC(=S)[SiH]=C=N.F: Ea = 247 ± 2 kJ/mol, reaction energy 156 ± 2 kJ/mol